Isomers, calculated energies in kcal/mol (gas phase, no zero-point energy; best shapes found; machine-learned potential)

isomer,energy
C#C/C=C/[O-],0
[CH-]=C=C=CO,35 ± 1
C#C/C=[C-]/O,42 ± 1

isomer,energy
CSC(=O)C(C)(Br)SC(C)=O,0
CSC(=O)C(C)(Br)OC(C)=S,14 ± 1
C=C(S)OC(C)(Br)C(=O)SC,28 ± 1
CS/C(OSC(C)=O)=C(\C)Br,35 ± 1

isomer,energy
CC1=NCC=C1C(C)O,0
C=CC(C(C)=N)C(C)=O,8 ± 1
C=C=C(C(C)=N)C(C)O,26 ± 1

isomer,energy
CC(C)/C=C/[O-],0
CC(C)/[C-]=C/O,36 ± 1
CC(C)/C=[C-]/O,38 ± 1
C[C-](C)/C=C/O,39 ± 2
[CH2-]C(C)/C=C/O,53 ± 2